Calculated reactions, lowest barriers found (gas phase, electronic energies; reactants and products apart; closed-shell steps only; machine-learned potential)

product, barrier, reaction energy (eV)

From C/N=C(\CCl)OC
CN(C)C(=O)CCl	2.39 ± 0.02	-0.76 ± 0.02
C=NC(=C)OC.Cl	2.65 ± 0.02	+0.96 ± 0.02
CN=C=CCl.CO	3.40 ± 0.02	+1.70 ± 0.02
C=O.CN[C]CCl	3.55 ± 0.02	+2.48 ± 0.02
C=NC(CCl)OC	3.69 ± 0.02	+0.43 ± 0.02

---

From CNSC[C@@H]([SiH2]C)[C@@H](N)F
CNSCC(C=N)[SiH2]C.F	1.64 ± 0.03	+0.70 ± 0.03
CNSC/C(=C/F)[SiH2]C.N	3.11 ± 0.03	+1.01 ± 0.03
C.C[Si@H]1NSC[C@@H]1[C@@H](N)F	3.51 ± 0.03	-1.11 ± 0.03
CNSCC[SiH2]C.N=CF	4.67 ± 0.03	+0.90 ± 0.03

---

From CO/C(CCCO)=N\CS(C)=O
[CH2-][S+]1CNC(CCCO)(OC)O1	2.35 ± 0.04	+0.82 ± 0.04
CO.CS(=O)CN=C=CCCO	3.44 ± 0.04	+1.60 ± 0.04
C=O.CC/C(=N/CS(C)=O)OC	4.23 ± 0.04	+0.89 ± 0.04

---

From CO/C(C)=C/C(C)F
C=C(/C=C/C)OC.F	2.06 ± 0.03	+0.52 ± 0.02
C/C=C/C(C)(F)OC	2.20 ± 0.02	-0.16 ± 0.02
C=C/C=C(\C)OC.F	2.44 ± 0.02	+0.53 ± 0.02
CC=C=C(C)OC.F	3.37 ± 0.02	+1.20 ± 0.02
C=C=CC(C)F.CO	3.54 ± 0.02	+1.52 ± 0.02
C[C@@H](F)[C@H]1CO[C@@H]1C	3.68 ± 0.02	+0.12 ± 0.02
C.C=C(/C=C\F)OC	3.86 ± 0.02	+1.24 ± 0.02

---

From CO/C(CS)=N/CCl
C=NC(Cl)(CS)OC	1.68 ± 0.02	+0.37 ± 0.02
C=N/C(=C/S)OC.Cl	1.78 ± 0.02	+1.10 ± 0.02
C=N/C(=C\S)OC.Cl	1.90 ± 0.03	+1.03 ± 0.02
COC1(NCCl)CS1	2.24 ± 0.02	+0.31 ± 0.02
CN(CCl)C(=O)CS	2.36 ± 0.02	-0.81 ± 0.02
C=C(/N=C/Cl)OC.S	2.78 ± 0.03	+1.21 ± 0.02
C=C(/N=C\Cl)OC.S	2.84 ± 0.02	+1.11 ± 0.02

---

From CO/C(CS)=N/CSC
C=N/C(=C/S)OC.CS	2.26 ± 0.03	+1.37 ± 0.03
COC1(NCSC)CS1	2.30 ± 0.03	+0.55 ± 0.03
C=N/C(=C\S)OC.CS	2.36 ± 0.03	+1.31 ± 0.03
C=NC(CS)OC.C=S	2.41 ± 0.03	+1.69 ± 0.03
C=C(/N=C/SC)OC.S	2.76 ± 0.03	+0.81 ± 0.03

---

From CC1(C=N)CS1.FC1(Cl)C=CC1
C[C@@]1([C@H](N)[C@H]2C=C[C@]2(F)Cl)CS1	1.43 ± 0.04	-0.89 ± 0.04
C[C@@]1([C@@H](N)[C@H]2C=C[C@]2(F)Cl)CS1	1.80 ± 0.04	-0.93 ± 0.04
C[C@@]1(/C=N\[C@H]2CC[C@]2(F)Cl)CS1	2.07 ± 0.04	-1.00 ± 0.04

---

From C/N=C(/Cc1ccc(OC)cc1)OC
CN/C(=C\c1ccc(OC)cc1)OC	3.00 ± 0.04	+0.23 ± 0.04
C=N[C@@]1(OC)C[C@]12C=CC(OC)=CC2	3.51 ± 0.04	+2.01 ± 0.04